Addition, calculated (gas phase, no zero-point energy; relative to separate molecules; closed-shell steps only)

(reaction energy; kcal/mol)
- C/C(CF)=N\O.N=CCC(F)Br → C[C@@](CF)(N=O)NCC[C@@H](F)Br: 1 ± 1
- FCOC1=NC1.N=C=C1CC1=O → N=C=C1C[C@@H]1O[C@@]1(OCF)C=N1: -16 ± 1
- CC(N)/C=C/S.CC1=NCP1Br → C/C(N)=C/[C@@H](S)[C@]1(C)NCP1Br: -24 ± 1
- CCOCN=S.COC(N)=C=O → CCOCN([S-])C(=O)C(=[NH2+])OC: -34 ± 2
- C=CCOCOC.O=CO → C=CCOC(OC)C(O)O: -3 ± 1
- CC(=N)/C=N\O.COC(O)C=O → CO[C@@H](O)[C@@H](O)[C@H](N=O)C(C)=N: 0 ± 1
- C/C=C1\CON1.CC1=CC(=O)O1 → C[C@@H](C1=NOC1)[C@@]1(C)CC(=O)O1: -53 ± 1
- O=C(P)C1=CC1.S=CCC1CP1 → O=C(PSCCC1CP1)C1=CC1: -36 ± 1
- C=NC1=NC1.FC1([SiH3])CC1 → FC1([SiH2]C/N=C2/CN2)CC1: -30 ± 1
- COCOCC=O.O=[O+][O-] → COC(OCC=O)OOO: -52 ± 1
- CC(C)(N)C=O.N/C=C/C=C=O → CC(C)(N)C(O)N/C=C/C=C=O: -14 ± 1
- COCOCCC#N.O → COCOCC/C=N/O: 35 ± 1
- C=CO.COCOCC(=O)OC → COCOCC(=O)OCC(C)O: -26 ± 1
- COCOC[SiH3].c1c[nH]cn1 → COCOC[SiH2]C1N=CCN1: 3 ± 1
- COCOCBr.O=CO → COC(OCBr)C(O)O: -5 ± 1